Easiest reactions found, calculated (gas phase, no zero-point energy; products apart; closed-shell steps only)

Reactant: CN1NC1/C=C(/N)Cl
Product: CN1NC1C=C=N.Cl
Barrier: 46.0 ± 0.6 kcal/mol
Reaction energy: 23.2 ± 0.6 kcal/mol

Reactant: CN1NC1/C=C(/N)Cl
Product: C=NN/C=C/C(N)Cl
Barrier: 57.6 ± 0.6 kcal/mol
Reaction energy: -13.5 ± 0.6 kcal/mol

Reactant: CN1NC1/C=C(/N)Cl
Product: CNN/C=C/C(=N)Cl
Barrier: 65.8 ± 0.6 kcal/mol
Reaction energy: -16.3 ± 0.6 kcal/mol

Reactant: CN1NC1/C=C(/N)Cl
Product: CN1NC1CC(=N)Cl
Barrier: 67.1 ± 0.6 kcal/mol
Reaction energy: -6.2 ± 0.6 kcal/mol

Reactant: CN1NC1/C=C(/N)Cl
Product: CN(N)C=C=C(N)Cl
Barrier: 74.0 ± 0.6 kcal/mol
Reaction energy: 9.1 ± 0.6 kcal/mol

---

Reactant: C=CC(N)O/C=C/C(F)(F)F
Product: N/C=C/CC(C=O)C(F)(F)F
Barrier: 22.3 ± 0.8 kcal/mol
Reaction energy: -15.2 ± 0.8 kcal/mol

Reactant: C=CC(N)O/C=C/C(F)(F)F
Product: C=CC=N.O=CCC(F)(F)F
Barrier: 31.2 ± 0.8 kcal/mol
Reaction energy: 5.5 ± 0.8 kcal/mol

Reactant: C=CC(N)O/C=C/C(F)(F)F
Product: C=CC=N.O/C=C/C(F)(F)F
Barrier: 45.9 ± 0.8 kcal/mol
Reaction energy: 12.1 ± 0.8 kcal/mol

Reactant: C=CC(N)O/C=C/C(F)(F)F
Product: C=C=CN.O=CCC(F)(F)F
Barrier: 47.6 ± 0.8 kcal/mol
Reaction energy: 23.8 ± 0.8 kcal/mol

---

Reactant: C/C=C(\C)C(=N)SN=O
Product: C/C=C(\C)C(=S)NN=O
Barrier: 25.9 ± 0.7 kcal/mol
Reaction energy: -2.1 ± 0.6 kcal/mol

Reactant: C/C=C(\C)C(=N)SN=O
Product: C/C=C(\C)C#N.ON=S
Barrier: 31.6 ± 0.7 kcal/mol
Reaction energy: 11.4 ± 0.6 kcal/mol

Reactant: C/C=C(\C)C(=N)SN=O
Product: C=C1C(=N)SNOC1C
Barrier: 43.8 ± 0.7 kcal/mol
Reaction energy: 1.3 ± 0.6 kcal/mol

Reactant: C/C=C(\C)C(=N)SN=O
Product: CC1=C(SN=O)NC1C
Barrier: 44.1 ± 0.7 kcal/mol
Reaction energy: 16.8 ± 0.6 kcal/mol

Reactant: C/C=C(\C)C(=N)SN=O
Product: C=C/C(C)=C(\N)SN=O
Barrier: 67.5 ± 0.7 kcal/mol
Reaction energy: 4.3 ± 0.6 kcal/mol

---

Reactant: N=CO/N=C\F
Product: FC1[N-]OC=[NH+]1
Barrier: 25.7 ± 0.4 kcal/mol
Reaction energy: 13.6 ± 0.4 kcal/mol

---

Reactant: C=NC(C)OCN=S
Product: CC1OCN=S2CN12
Barrier: 16.1 ± 2.1 kcal/mol
Reaction energy: 6.9 ± 2.1 kcal/mol

Reactant: C=NC(C)OCN=S
Product: CC1=NCN(S)CO1
Barrier: 25.4 ± 2.1 kcal/mol
Reaction energy: -42.6 ± 2.1 kcal/mol

Reactant: C=NC(C)OCN=S
Product: C=NC(C)=O.C=NS
Barrier: 28.0 ± 2.1 kcal/mol
Reaction energy: -15.7 ± 2.1 kcal/mol

Reactant: C=NC(C)OCN=S
Product: C/C=N/C.O=CN=S
Barrier: 39.9 ± 2.1 kcal/mol
Reaction energy: 5.9 ± 2.1 kcal/mol

---

Reactant: CC/C(O)=C(\N)C(C)CC
Product: C.CC/C=C(\N)C(=O)CC
Barrier: 63.1 ± 0.7 kcal/mol
Reaction energy: 0.3 ± 0.7 kcal/mol

Reactant: CC/C(O)=C(\N)C(C)CC
Product: C.C=C(O)C(=N)C(C)CC
Barrier: 68.8 ± 0.7 kcal/mol
Reaction energy: 11.9 ± 0.7 kcal/mol

Reactant: CC/C(O)=C(\N)C(C)CC
Product: CC[C@@H](C)C(=N)[C@@H](O)CC
Barrier: 75.8 ± 0.7 kcal/mol
Reaction energy: -3.8 ± 0.7 kcal/mol

---

Reactant: CNC1(F)COC1
Product: CN=C1COC1.F
Barrier: 44.2 ± 0.5 kcal/mol
Reaction energy: 13.9 ± 0.5 kcal/mol

Reactant: CNC1(F)COC1
Product: CNC1=COC1.F
Barrier: 49.8 ± 0.5 kcal/mol
Reaction energy: 23.7 ± 0.5 kcal/mol

---

Reactant: N=CC1CCC=NC1
Product: C=NC1CCC=CN1
Barrier: 41.7 ± 0.6 kcal/mol
Reaction energy: 6.3 ± 0.6 kcal/mol

Reactant: N=CC1CCC=NC1
Product: C1=N[C@@H]2CC[C@H]1CN2
Barrier: 57.2 ± 0.6 kcal/mol
Reaction energy: -6.9 ± 0.6 kcal/mol

Reactant: N=CC1CCC=NC1
Product: C=CC=N.C=CN=C
Barrier: 62.5 ± 0.6 kcal/mol
Reaction energy: 43.0 ± 0.6 kcal/mol

Reactant: N=CC1CCC=NC1
Product: N/C=C1\CCC=NC1
Barrier: 71.4 ± 0.6 kcal/mol
Reaction energy: 1.2 ± 0.6 kcal/mol

Reactant: N=CC1CCC=NC1
Product: [NH-]/C=C1\CCC=[NH+]C1
Barrier: 71.6 ± 0.6 kcal/mol
Reaction energy: 47.8 ± 0.6 kcal/mol

Reactant: N=CC1CCC=NC1
Product: N[C@@H]1[C@@H]2C=N[C@H]1CC2
Barrier: 72.0 ± 2.1 kcal/mol
Reaction energy: -4.1 ± 0.6 kcal/mol

Reactant: N=CC1CCC=NC1
Product: C#N.C1=NCCCC1
Barrier: 101.9 ± 0.6 kcal/mol
Reaction energy: 9.7 ± 0.6 kcal/mol